Computed reactions and their energies (gas phase, electronic energies; reactants and products apart; closed-shell steps only; machine-learned potential, ±0.5 kcal/mol)

Reactant: CCC1(OCF)OCS1
Product: C=S.CCC(=O)OCF
Reaction energy: -2.7 kcal/mol

Reactant: CCC1(OCF)OCS1
Product: C=O.CCC(=S)OCF
Reaction energy: 8.7 kcal/mol

* * *

Reactant: COCC(S)[SH+][B-]1(C(=O)O)CC1
Product: COCC(S)S[B-]1(C#[O+])CC1.O
Reaction energy: 0.5 kcal/mol

* * *

Reactant: C1=CC2=C(C1)C2.OCNCS
Product: C1CC2=C(C1)C2.O=CNCS
Reaction energy: -26.2 kcal/mol

Reactant: C1=CC2=C(C1)C2.OCNCS
Product: SCNCO[C@@H]1C=C2C[C@H]2C1
Reaction energy: -24.7 kcal/mol

* * *

Reactant: CCC(F)(Cl)OC
Product: C/C=C(\F)OC.Cl
Reaction energy: 24.1 kcal/mol

Reactant: CCC(F)(Cl)OC
Product: C/C=C(\Cl)OC.F
Reaction energy: 23.1 kcal/mol

Reactant: CCC(F)(Cl)OC
Product: C/C=C(/Cl)OC.F
Reaction energy: 23.3 kcal/mol

Reactant: CCC(F)(Cl)OC
Product: CCC(=O)Cl.CF
Reaction energy: 6.3 kcal/mol

Reactant: CCC(F)(Cl)OC
Product: COC(C)(F)CCl
Reaction energy: 2.7 kcal/mol

Reactant: CCC(F)(Cl)OC
Product: C/C=C(/F)Cl.CO
Reaction energy: 30.9 kcal/mol

Reactant: CCC(F)(Cl)OC
Product: C/C=C(\F)Cl.CO
Reaction energy: 30.9 kcal/mol

* * *

Reactant: CCNC/C(CO)=C(/C)CC
Product: C=C(CC)C(=C)CNCC.O
Reaction energy: 12.2 kcal/mol

* * *

Reactant: C[C@@H]1[C@@H](S)C[C@@H]1Cl
Product: C[C@H]1C=C[C@@H]1S.Cl
Reaction energy: 23.4 kcal/mol

Reactant: C[C@@H]1[C@@H](S)C[C@@H]1Cl
Product: C/C=C/S.C=CCl
Reaction energy: 24.2 kcal/mol

Reactant: C[C@@H]1[C@@H](S)C[C@@H]1Cl
Product: CCC(Cl)CC=S
Reaction energy: -3.6 kcal/mol

Reactant: C[C@@H]1[C@@H](S)C[C@@H]1Cl
Product: C[C@H](Cl)[C@H](C)C=S
Reaction energy: -4.7 kcal/mol

Reactant: C[C@@H]1[C@@H](S)C[C@@H]1Cl
Product: CC1=CCC1Cl.S
Reaction energy: 22.2 kcal/mol

Reactant: C[C@@H]1[C@@H](S)C[C@@H]1Cl
Product: C[C@@H]1C=C[C@@H]1Cl.S
Reaction energy: 26.1 kcal/mol

* * *

Reactant: CCS[C@@]1(N)C[C@H]1O
Product: C=C(N)C=O.CCS
Reaction energy: -2.9 kcal/mol

Reactant: CCS[C@@]1(N)C[C@H]1O
Product: CCSC(C)(N)C=O
Reaction energy: -19.6 kcal/mol

Reactant: CCS[C@@]1(N)C[C@H]1O
Product: CCSC1(N)C=C1.O
Reaction energy: 37.1 kcal/mol

* * *

Reactant: O[C@@]1(Cl)[C@@H]2C[C@@]21Br
Product: Cl.O=C1[C@@H]2C[C@]12Br
Reaction energy: 7.4 kcal/mol

Reactant: O[C@@]1(Cl)[C@@H]2C[C@@]21Br
Product: O=C(Cl)[C@H]1C[C@@H]1Br
Reaction energy: -39.1 kcal/mol

Reactant: O[C@@]1(Cl)[C@@H]2C[C@@]21Br
Product: C=C(Br)/C=C(/O)Cl
Reaction energy: -26.9 kcal/mol

Reactant: O[C@@]1(Cl)[C@@H]2C[C@@]21Br
Product: O=C(Cl)C1(Br)CC1
Reaction energy: -35.8 kcal/mol